Computed reactions and their energies (electronic energies, gas phase; relative to the pair in contact; products in contact; closed-shell steps only; machine-learned potential)

**C=[N+]([O-])[O-].CC(=C=O)B(O)O**
* CC(=C=O)B([O-])O.C[N+](=O)[O-], ΔE 29 ± 3 kJ/mol

---

**Cc1ccc([C+](C)C)cc1.O**
* CC(C)=C1C=CC(C)(O)C[CH+]1, ΔE 135 ± 2 kJ/mol
* C.CC(=[OH+])c1ccc(C)cc1, ΔE -1 ± 2 kJ/mol
* CC1=C[CH+]C(=C(C)C)CC1O, ΔE 86 ± 2 kJ/mol

---

**CC(=O)CC1CCC1.[Cl-]**
* C/C(O)=C/C1CCC1.[Cl-], ΔE 15 ± 3 kJ/mol

---

**C=[N+]([O-])[O-].ClC/C=C/c1cccs1**
* C=CC(O[N+](=C)[O-])c1cccs1.[Cl-], ΔE -35 ± 4 kJ/mol

---

**C=[N+]([O-])[O-].CSC#N**
* C=[N+]([O-])OC.N#C[S-], ΔE -38 ± 2 kJ/mol
* C[S-].N#CC[N+](=O)[O-], ΔE -20 ± 2 kJ/mol

---

**C1=C(C2CO2)CC1.C=[N+]([O-])[O-]**
* O=[N+]([O-])CC(C[O-])C1=CCC1, ΔE -87 ± 3 kJ/mol
* O=[N+]([O-])CCC([O-])C1=CCC1, ΔE -97 ± 3 kJ/mol
* C=[N+]([O-])OCC([O-])C1=CCC1, ΔE 13 ± 3 kJ/mol
* O=NC/C(=C\CC[O-])C1CO1, ΔE -56 ± 3 kJ/mol
* C=[N+]([O-])OCCC=C=CC[O-], ΔE 43 ± 3 kJ/mol